Computed activation energies (gas phase, electronic energies; relative to separate molecules; closed-shell steps only)

reaction, barrier (kcal/mol)
C[C@H]1C[SiH2][C@@H]1C>>C=CC[SiH2]CC  63.7 ± 2.0
C[C@H]1C[SiH2][C@@H]1C>>C=CC(C)[SiH2]C  95.7 ± 0.4
C=CONN(C)CC>>C=CN(C)CC.N=O  59.3 ± 0.6
C=CONN(C)CC>>C#C.CCN(C)NO  86.9 ± 0.6
CNC1(N=O)OCS1>>C=S.CNC(=O)N=O  17.3 ± 0.6
CNC1(N=O)OCS1>>C=O.CNC(=S)N=O  32.9 ± 0.6
CNC1(N=O)OCS1>>C/N=C1/OCS1.N=O  48.2 ± 2.2
C=C1C/C(=C/O)SCC1C>>C[C@H]1CS[C@@]2(C=O)C[C@@]12C  60.6 ± 0.7
C=C1C/C(=C/O)SCC1C>>C[C@H]1CS[C@]2(C=O)C[C@]12C  61.8 ± 0.7
C=C1C/C(=C/O)SCC1C>>C=C(C)C(=C)CC(=S)CO  69.0 ± 0.7
C/C(F)=C/Br.C/C=C1/NN1C>>C[C@H](C1=NN1C)[C@](C)(F)CBr  32.4 ± 0.8
C/C(F)=C/Br.C/C=C1/NN1C>>C[C@H](C1=NN1C)[C@@](C)(F)CBr  34.6 ± 0.8
C1=NCC=NN=1.N=C(Cl)OCBr>>ClC(Nc1nccnn1)OCBr  38.3 ± 0.8
C1=NCC=NN=1.N=C(Cl)OCBr>>Cl[C@]1(OCBr)NC2=NC[C@@H]1N=N2  46.7 ± 0.9
[BH3-]C(C=[OH+])SC>>BC(CO)SC  7.3 ± 0.4
[BH3-]C(C=[OH+])SC>>BC(O)CSC  11.8 ± 0.4
[BH3-]C(C=[OH+])SC>>B/C(=C/O)SC.[H][H]  27.5 ± 0.4
[BH3-]C(C=[OH+])SC>>CS[C@H]1[BH2-][C@H]1[OH2+]  42.0 ± 0.4
C/N=C(\C)N(C)OCC(C)=S>>CN/C(C)=[N+](/C)O/C=C(\C)[S-]  30.5 ± 0.8
C/N=C(\C)N(C)OCC(C)=S>>C/N=C(\C)N(C)O/C=C(\C)S  54.4 ± 0.8
C/N=C(\C)N(C)OCC(C)=S>>C=C(S)CON(C)/C(C)=N/C  62.0 ± 0.8
COC[C@H]1CC[C@@H]1N>>COCC1=CCC1.N  71.8 ± 0.6
COC[C@H]1CC[C@@H]1N>>COCC1C=CC1.N  75.6 ± 0.6
COC[C@H]1CC[C@@H]1N>>CCC(C=N)COC  89.1 ± 0.6
C[C@H]1SO[C@]1(C)O>>CC(=O)C(C)SO  38.8 ± 0.5
CC1C(Cl)=C1C#CO>>C/C=C(\Cl)C#CC=O  59.8 ± 0.6
CC1C(Cl)=C1C#CO>>C[C@H]1C(=C=C=O)[C@@H]1Cl  63.1 ± 0.7
CC1C(Cl)=C1C#CO>>CC1=C(Cl)C1=C=CO  71.3 ± 0.6
C/C=C(/C)OC(N)(O)CO>>C/C=C(/C)O.NC(=O)CO  30.4 ± 0.7
C/C=C(/C)OC(N)(O)CO>>CCC(C)=O.N=C(O)CO  33.4 ± 0.7
C/C=C(/C)OC(N)(O)CO>>C/C=C(/C)OC(=O)CO.N  35.7 ± 0.7
C/C=C(/C)OC(N)(O)CO>>C/C=C(/C)OC(=N)CO.O  51.5 ± 0.7